Calculated reaction path (gas phase, no zero-point energy; machine-learned potential, ±0.6 kcal/mol)

C/C=C(\S)C(C)(O)F → C/C=C(\S)C(C)=O.F (loss of hydrogen fluoride)

Start (Å)
C 1.380 -1.771 -1.361
C 0.943 -0.819 -0.298
C -0.288 -0.313 -0.148
S -1.560 -0.637 -1.327
C -0.599 0.680 0.959
C -0.698 2.109 0.485
O 0.316 0.632 1.987
F -1.849 0.322 1.484
H 2.015 -1.268 -2.092
H 0.534 -2.206 -1.888
H 1.972 -2.577 -0.925
H 1.701 -0.477 0.396
H -2.575 -0.549 -0.464
H -1.439 2.186 -0.304
H -0.987 2.736 1.326
H 0.268 2.430 0.106
H 0.414 -0.288 2.253

Saddle point (Å), 39.4 kcal/mol above the start
C 1.416 -1.863 -1.421
C 1.069 -0.860 -0.377
C -0.109 -0.227 -0.254
S -1.462 -0.463 -1.358
C -0.233 0.791 0.805
C -0.819 2.124 0.513
O 0.482 0.656 1.880
F -1.610 -0.053 1.863
H 2.075 -1.421 -2.170
H 0.529 -2.240 -1.924
H 1.956 -2.695 -0.971
H 1.833 -0.587 0.340
H -2.377 -0.495 -0.378
H -1.600 2.077 -0.236
H -1.175 2.566 1.438
H 0.003 2.733 0.127
H -0.428 0.145 2.315

Product (Å), -0.8 kcal/mol from the start
C 0.989 -2.048 -1.213
C 0.710 -0.941 -0.258
C -0.230 0.011 -0.384
S -1.213 0.146 -1.849
C -0.324 1.067 0.666
C -0.821 2.431 0.285
O 0.004 0.836 1.819
F 0.689 -1.420 2.961
H 1.913 -1.846 -1.759
H 0.186 -2.179 -1.932
H 1.141 -2.975 -0.663
H 1.341 -0.886 0.620
H -2.391 0.321 -1.240
H -1.887 2.390 0.067
H -0.647 3.111 1.113
H -0.328 2.777 -0.621
H 0.417 -0.609 2.577

Bond lengths, start to saddle to product (Å; atoms in order): C5-F8 1.40, 1.93, 3.53; O7-H17 0.96, 1.13, 1.68; F8-H17 2.47, 1.28, 0.94